Easiest calculated reactions found for N#C/C=C\Br, by partner (gas phase, electronic energies; reactants and products apart; machine-learned potential)

borane: BC(C#N)CBr, barrier -3.7 ± 0.4 kcal/mol, ΔE -35.3 ± 0.4 kcal/mol
methylborane: CBC(C#N)CBr, barrier 1.6 ± 0.5 kcal/mol, ΔE -37.7 ± 0.5 kcal/mol
hydroxyborane: N#CC(BO)CBr, barrier 19.8 ± 0.5 kcal/mol, ΔE -37.5 ± 0.5 kcal/mol
hydroxylamine: Br.N#C/C=C\NO, barrier 21.5 ± 0.5 kcal/mol, ΔE -8.3 ± 0.5 kcal/mol
phenol: N=C(/C=C\Br)C1C=CC=CC1=O, barrier 32.9 ± 0.9 kcal/mol, ΔE +13.6 ± 0.8 kcal/mol
methanethiol: CSC(=N)/C=C\Br, barrier 48.5 ± 0.5 kcal/mol, ΔE -10.6 ± 0.5 kcal/mol